Loss of methanol, calculated reaction energy and barrier (gas phase, electronic energies; products apart; closed-shell steps only; machine-learned potential, ±0.7 kcal/mol)

reaction energy, barrier in kcal/mol
C=CO/N=C(\C)C(S)OC → C=CO/N=C(\C)C=S.CO: 12, 40
CO[C@H](O)[C@H](C)CC(=N)CN → CC(C=O)CC(=N)CN.CO: 18, 50
COCC1(OC)CN=NCN1 → CO.COCC1=NCN=NC1: 9, 54
COCC1(OC)CN=NCN1 → CO.CO/C=C1/CN=NCN1: 16, 55
CON(C)CC(C)N → C/N=C/C(C)N.CO: -18, 59
COC(C)(C)C=C=O → C=C(C)C=C=O.CO: 16, 64
CC[SiH2]/N=N\C(=N)N(C)OC → C=NC(=N)/N=N\[SiH2]CC.CO: -12, 64
CO[C@](C)(N)[C@@](C)(O)F → C=C(N)C(C)(O)F.CO: 21, 66
COCCC1(O)CCCN1 → C=CC1(O)CCCN1.CO: 20, 75
COC(C)=O → C=C=O.CO: 42, 77
C=C(OC)C(N)S → C=C=C(N)S.CO: 33, 84
C=C/C(OC)=C(\Cl)Br → C=C=C=C(Cl)Br.CO: 40, 85